Isomers, calculated energies in kcal/mol (gas phase, electronic energies; best shapes found; ±0.6 kcal/mol)

| isomer | energy |
|---|---|
| C[SiH](O)OC(F)(F)F | 0.0 |
| O[SiH2]COC(F)(F)F | 53.1 |
| OC[SiH2]OC(F)(F)F | 57.0 |
| [OH2+]C[SiH-]OC(F)(F)F | 119.2 |

---

| isomer | energy |
|---|---|
| C=C(CC)SCBO | 0.0 |
| CCC1(O)CBCS1 | 20.2 |
| CCC1=[O+][BH-](CS)C1 | 25.4 |
| CCC(=O)CBCS | 27.4 |
| CC/C(O)=C\BCS | 27.5 |

---

| isomer | energy |
|---|---|
| COC(C(C)=S)=C(C)C | 0.0 |
| C=C(C)/C(OC)=C(\C)S | 1.8 |
| C=C(S)C(OC)=C(C)C | 2.6 |
| COC1=C(S)CC1(C)C | 4.0 |
| C=C(C)C(OC)C(=C)S | 6.1 |
| C=C1SC1(OC)C(C)C | 7.1 |

---

| isomer | energy |
|---|---|
| C/C=C(\O)C(C)=N | 0.0 |
| C=C/C(O)=C(\C)N | 9.6 |
| C=C(N)/C(O)=C/C | 9.7 |
| CC1CC([NH3+])=C1[O-] | 49.7 |

---

| isomer | energy |
|---|---|
| CS(=O)[SiH2]CC(F)F | 0.0 |
| C[S+](O)[SiH-]CC(F)F | 20.6 |
| [CH2-][S+](O)[SiH2]CC(F)F | 22.0 |

---

| isomer | energy |
|---|---|
| F[B-](F)(F)/[NH+]=C1\N=CCO1 | 0.0 |
| O=CCNC#[N+][B-](F)(F)F | 16.1 |
| O=CCN=C=[NH+][B-](F)(F)F | 16.9 |
| O/C=C/N=C=[NH+][B-](F)(F)F | 23.6 |
| OC1CN1C#[N+][B-](F)(F)F | 36.9 |

---

| isomer | energy |
|---|---|
| CC1=CCCN(N)C1 | 0.0 |
| C[C@H]1C=CC[C@H]1NN | 2.8 |
| C=C[C@H]1NNC[C@H]1C | 7.5 |
| CC1(/C=C\CN)CN1 | 9.6 |
| C/C=C\C(C)=C/NN | 13.7 |
| C=C(/C=C/C)CNN | 15.7 |
| C=C/C=C(/C)CNN | 16.2 |

---

| isomer | energy |
|---|---|
| CN(CC(P)CN)C(=O)S | 0.0 |
| CNCC(P)CNC(O)=S | 3.3 |
| CN1C[C@H](P)CN[C@@]1(O)S | 11.0 |
| CN1C[C@H](P)C[NH2+][C@@]1(O)[S-] | 21.1 |

---

| isomer | energy |
|---|---|
| C=C1[C@H]2CC[C@@H]1C(=S)NC2 | 0.0 |
| CC1=CCCC1CN=C=S | 4.6 |
| C=C1[C@H]2CC[C@@H]1C(S)=NC2 | 11.2 |
| C=NC(=S)C1CCCC1=C | 26.6 |

---

| isomer | energy |
|---|---|
| CCC1=C(C)SC1Br | 0.0 |
| CC/C(=C/Br)C(C)=S | 2.5 |
| C=C(S)/C(=C\Br)CC | 5.7 |
| CC/C(CBr)=C1/CS1 | 7.8 |